Computed reactions and their energies (gas phase, electronic energies; reactants and products apart; machine-learned potential)

reactant: O[C@H]1S[C@@H]2C[C@@]1(O)CO2
product: O=C[C@]1(O)CO[C@H](S)C1
reaction energy: +15 ± 3 kJ/mol

reactant: O[C@H]1S[C@@H]2C[C@@]1(O)CO2
product: CO[C@H]1CC(=O)[C@@H](O)S1
reaction energy: +7 ± 3 kJ/mol

* * *

reactant: C=[N+]=[N-].CC(Cl)c1ccncc1
product: C[C@H](Cl)C1=CC=N[C@H]2CN=N[C@@H]12
reaction energy: -35 ± 4 kJ/mol

reactant: C=[N+]=[N-].CC(Cl)c1ccncc1
product: C[C@H](Cl)[C@@]12C=CN=C[C@@H]1CN=N2
reaction energy: -32 ± 4 kJ/mol

reactant: C=[N+]=[N-].CC(Cl)c1ccncc1
product: C[C@H](Cl)[C@]12C=CN=C[C@H]1CN=N2
reaction energy: -28 ± 4 kJ/mol

reactant: C=[N+]=[N-].CC(Cl)c1ccncc1
product: C=NN1[C@H]2C=NC=C[C@]21[C@H](C)Cl
reaction energy: +94 ± 4 kJ/mol

* * *

reactant: N/C(Br)=C(/O)Cl.O[C@H]1C[C@H]1Br
product: N[C@](Br)(O[C@H]1C[C@H]1Br)[C@@H](O)Cl
reaction energy: -103 ± 3 kJ/mol

reactant: N/C(Br)=C(/O)Cl.O[C@H]1C[C@H]1Br
product: N[C@@H](Br)[C@@](O)(Cl)O[C@H]1C[C@H]1Br
reaction energy: -114 ± 3 kJ/mol

reactant: N/C(Br)=C(/O)Cl.O[C@H]1C[C@H]1Br
product: N[C@@H](Br)[C@@](O)(Cl)[C@@]1(Br)C[C@@H]1O
reaction energy: -130 ± 3 kJ/mol

* * *

reactant: CC(=O)C(C)Cl.Oc1ccccc1
product: C[C@H](Cl)[C@@](C)(O)[C@@H]1C=CC=CC1=O
reaction energy: +20 ± 4 kJ/mol

* * *

reactant: C=C1N=C(C)N=C(C)C1C
product: C=C=N/C(C)=N\C(C)=C/C
reaction energy: +137 ± 3 kJ/mol

reactant: C=C1N=C(C)N=C(C)C1C
product: C=C1N=C(C)NC(C)=C1C
reaction energy: -34 ± 3 kJ/mol

reactant: C=C1N=C(C)N=C(C)C1C
product: CC1=N[C@]2(C)C[C@@H]2C(C)=N1
reaction energy: +19 ± 3 kJ/mol

reactant: C=C1N=C(C)N=C(C)C1C
product: C=C1[N-]C(=C)C(C)C(C)=[NH+]1
reaction energy: +165 ± 3 kJ/mol

reactant: C=C1N=C(C)N=C(C)C1C
product: CC1=N[C@H](C)N=C2CC[C@@H]12
reaction energy: +61 ± 3 kJ/mol

* * *

reactant: [C-]#[N+]CCOC
product: COCCC#N
reaction energy: -97 ± 2 kJ/mol

reactant: [C-]#[N+]CCOC
product: C=C.COC#N
reaction energy: +46 ± 2 kJ/mol

reactant: [C-]#[N+]CCOC
product: COCC1C=N1
reaction energy: +93 ± 2 kJ/mol

reactant: [C-]#[N+]CCOC
product: COC1C=NC1
reaction energy: +38 ± 2 kJ/mol

reactant: [C-]#[N+]CCOC
product: CC1=NCCO1
reaction energy: -150 ± 2 kJ/mol

* * *

reactant: CC1NCN[SiH2]O1
product: C/C=N/CN[SiH2]O
reaction energy: +11 ± 2 kJ/mol

reactant: CC1NCN[SiH2]O1
product: C=CNCN[SiH2]O
reaction energy: +27 ± 2 kJ/mol

reactant: CC1NCN[SiH2]O1
product: C=N[SiH2]OC(C)N
reaction energy: +66 ± 2 kJ/mol

reactant: CC1NCN[SiH2]O1
product: C=NC(C)O[SiH2]N
reaction energy: +31 ± 2 kJ/mol

reactant: CC1NCN[SiH2]O1
product: CC(=O)NCN[SiH3]
reaction energy: +90 ± 2 kJ/mol

* * *

reactant: C#N.CC(Cl)CO
product: CC(Cl)COC=N
reaction energy: -50 ± 2 kJ/mol

reactant: C#N.CC(Cl)CO
product: CC(Cl)C/N=C\O
reaction energy: -58 ± 2 kJ/mol

* * *

reactant: CP1CCCC(C)(Cl)C1
product: C=C1CCCP(C)C1.Cl
reaction energy: +84 ± 3 kJ/mol

reactant: CP1CCCC(C)(Cl)C1
product: CC1=CCCP(C)C1.Cl
reaction energy: +78 ± 3 kJ/mol

* * *

reactant: C=CC(C)Cl.CO
product: C=CC(C)OC.Cl
reaction energy: +6 ± 2 kJ/mol

reactant: C=CC(C)Cl.CO
product: CO[C@H](C)[C@@H](C)Cl
reaction energy: -81 ± 2 kJ/mol

reactant: C=CC(C)Cl.CO
product: CO[C@H](C)[C@H](C)Cl
reaction energy: -81 ± 2 kJ/mol

reactant: C=CC(C)Cl.CO
product: COCCC(C)Cl
reaction energy: -78 ± 2 kJ/mol

reactant: C=CC(C)Cl.CO
product: CC[C@H](O)[C@H](C)Cl
reaction energy: -131 ± 2 kJ/mol

* * *

reactant: COCC=O.ONC(=S)Cl
product: COCC(O)S/C(Cl)=N/O
reaction energy: -55 ± 3 kJ/mol

reactant: COCC=O.ONC(=S)Cl
product: COC.O=CN(O)C(=S)Cl
reaction energy: -10 ± 3 kJ/mol

* * *

reactant: BO.ClCCc1ccncc1
product: OB[C@H]1C=NC=C[C@@H]1CCCl
reaction energy: +2 ± 3 kJ/mol

reactant: BO.ClCCc1ccncc1
product: OBC1C=NCC=C1CCCl
reaction energy: -2 ± 3 kJ/mol

reactant: BO.ClCCc1ccncc1
product: OBN1C=CC(CCCl)C=C1
reaction energy: -124 ± 3 kJ/mol

reactant: BO.ClCCc1ccncc1
product: OBC1(CCCl)C=CNC=C1
reaction energy: -3 ± 3 kJ/mol